Calculated reactions, lowest barriers found (gas phase, electronic energies; products apart)

# C=CC(C)(O)C(S)=C=O

| product | barrier (kcal/mol) | reaction energy (kcal/mol) | kind |
|---|---|---|---|
| C[C@H]1[C@@]2(SC2=O)[C@]1(C)O | 27.9 ± 0.6 | +8.8 ± 0.7 |  |
| C=CC(C)=O.OC#CS | 43.5 ± 0.6 | +41.8 ± 0.6 |  |
| C=C[C@@](C)(O)[C@H]1SC1=O | 46.7 ± 0.6 | -1.8 ± 0.6 |  |
| C/C(O)=C/COC#CS | 48.4 ± 0.6 | +34.1 ± 0.6 | [3,3] sigmatropic shift |
| C=CC(C)(O)C(=S)C=O | 61.5 ± 2.1 | -1.1 ± 0.6 | [1,3] hydrogen shift |

# CNC[C@@]12C[C@@H](NS1)N2

| product | barrier (kcal/mol) | reaction energy (kcal/mol) | kind |
|---|---|---|---|
| CNCC(=N)C/C=[NH+]\[S-] | 26.4 ± 0.6 | -8.5 ± 0.7 |  |
| C=C(CNC)/[NH+]=C\N[S-] | 43.0 ± 0.6 | -2.4 ± 0.7 |  |
| C=C(CNC)/[NH+]=C/N[S-] | 43.8 ± 0.7 | -12.0 ± 0.7 |  |
| CN/C=C1\CC(NS)N1 | 47.2 ± 0.6 | +5.0 ± 0.7 |  |
| CNCC1(SN)CC=N1 | 56.1 ± 0.6 | +0.1 ± 0.6 |  |
| CNCC1=NC([NH2+][S-])C1 | 57.1 ± 0.6 | +15.2 ± 0.7 |  |
| CNCC1(N)CC=NS1 | 58.6 ± 0.6 | -26.6 ± 0.7 |  |